Easiest reactions found, calculated (gas phase, electronic energies; products apart; closed-shell steps only)

{
 "reactant": "COC(=O)C(O)C(=O)CC(C)(C)C",
 "reactions_kcal_mol": [
  {
   "product": "CO[C@]1(O)O[C@H]1C(=O)CC(C)(C)C",
   "barrier": 56.2,
   "reaction_energy": 29.6,
   "error": 0.5
  },
  {
   "product": "CC(C)(C)CC(=O)C=O.CO.[C-]#[O+]",
   "barrier": 59.4,
   "reaction_energy": 35.0,
   "error": 0.5
  },
  {
   "product": "COC(=O)/C(O)=C(\\O)CC(C)(C)C",
   "barrier": 64.0,
   "reaction_energy": -1.0,
   "error": 0.5,
   "type": "[1,3] hydrogen shift"
  },
  {
   "product": "CO[C@]1(O)O/C(=C/C(C)(C)C)[C@@H]1O",
   "barrier": 64.0,
   "reaction_energy": 34.1,
   "error": 0.5
  },
  {
   "product": "CO/C(O)=C(\\O)C(=O)CC(C)(C)C",
   "barrier": 64.5,
   "reaction_energy": 11.3,
   "error": 0.5,
   "type": "[1,3] hydrogen shift"
  },
  {
   "product": "C=O.CC(C)(C)CC(=O)C(O)[C]O",
   "barrier": 108.1,
   "reaction_energy": 78.1,
   "error": 0.5,
   "type": "loss of formaldehyde"
  }
 ]
}


{
 "reactant": "C=C(C)C(O)C(=O)CCCO",
 "reactions_kcal_mol": [
  {
   "product": "CC(C)=CO.O=C=CCCO",
   "barrier": 63.1,
   "reaction_energy": 27.2,
   "error": 2.1
  },
  {
   "product": "CC1(C)OC1C(=O)CCCO",
   "barrier": 68.2,
   "reaction_energy": 7.9,
   "error": 0.5
  },
  {
   "product": "C=C(C)CO.O=C1CCCO1",
   "barrier": 69.1,
   "reaction_energy": -0.4,
   "error": 0.4
  },
  {
   "product": "C=CCC(=O)C(O)C(=C)C.O",
   "barrier": 70.6,
   "reaction_energy": 11.6,
   "error": 0.4,
   "type": "loss of water"
  },
  {
   "product": "C=C(C)/C(O)=C(\\O)CCCO",
   "barrier": 72.5,
   "reaction_energy": 8.5,
   "error": 0.5,
   "type": "[1,3] hydrogen shift"
  },
  {
   "product": "C=C(C)C=O.CCCO.[C-]#[O+]",
   "barrier": 73.6,
   "reaction_energy": 17.3,
   "error": 0.6
  },
  {
   "product": "C#CC.O/C=C(/O)CCCO",
   "barrier": 73.8,
   "reaction_energy": 49.2,
   "error": 0.5
  }
 ]
}